Calculated reaction energies (gas phase, no zero-point energy; reactants and products apart; closed-shell steps only)

From C[C@H](O)[C@H](C)CO

| product | reaction energy (kcal/mol) |
|---|---|
| C=CC(C)CO.O | 15.3 ± 0.3 |
| C=C(C)C(C)O.O | 11.4 ± 0.3 |
| C.C/C=C\O.C=O | 40.1 ± 0.3 |

From OCC(CO)C1CO1

| product | reaction energy (kcal/mol) |
|---|---|
| O=CCC(CO)CO | -23.2 ± 0.3 |
| CC(=O)C(CO)CO | -32.0 ± 0.3 |
| OCC=C(CO)CO | -7.7 ± 0.3 |
| C=O.OCCC1CO1 | 19.3 ± 0.3 |
| OC[C@H](O)C[C@@H]1CO1 | -4.3 ± 0.3 |

From CC1C/C1=N/C(N)=C=O

| product | reaction energy (kcal/mol) |
|---|---|
| C=C1N=C(N)C(=O)C1C | -65.1 ± 0.6 |

From C/C=C(/O)P.OC/N=C\Br

| product | reaction energy (kcal/mol) |
|---|---|
| Br.CC(/C=N\CO)C(=O)P | -9.4 ± 0.7 |
| C[C@H](C(O)=P)[C@@H](Br)NCO | -28.5 ± 0.7 |
| C[C@H](C(O)=P)[C@H](Br)NCO | -26.0 ± 0.7 |
| C[C@H](Br)[C@@](O)(P)/C=N\CO | -17.3 ± 0.7 |
| CC[C@](O)(P)[C@@H](Br)/N=C/O | -33.5 ± 0.7 |

From C=C[C@H](F)[C@H](C)C(=O)O

| product | reaction energy (kcal/mol) |
|---|---|
| C/C=C(/O)OC/C=C/F | 38.5 ± 0.6 |
| C/C=C/F.C=CC(=O)O | 24.3 ± 0.6 |
| C[C@@H]1OC(=O)[C@@H](C)[C@H]1F | -11.8 ± 0.6 |
| C/C=C(/O)OC/C=C\F | 38.8 ± 0.6 |
| CC1=C(O)OCCC1F | 7.1 ± 0.6 |
| CC1=C(O)O[C@@H](C)[C@@H]1F | 7.8 ± 0.6 |
| C=C=CC(C)C(=O)O.F | 23.7 ± 0.6 |
| C=CC(F)C(C)=C=O.O | 37.1 ± 0.6 |

From [BH3-]C(C=[OH+])C(C)C

| product | reaction energy (kcal/mol) |
|---|---|
| BC(CO)C(C)C | -12.6 ± 0.5 |
| BC(O)CC(C)C | -14.1 ± 0.5 |
| B/C(=C/O)C(C)C.[H][H] | 5.5 ± 0.5 |
| BC(C=O)CC.C | -6.9 ± 0.5 |
| BCC=O.CCC | -4.7 ± 0.5 |

From CC/C=C\C(C)F

| product | reaction energy (kcal/mol) |
|---|---|
| C/C=C/C=C/C.F | 7.9 ± 0.5 |
| C=C/C=C\CC.F | 11.7 ± 0.5 |
| C/C=C\C(F)CC | -0.2 ± 0.5 |
| CC=C=CCC.F | 23.8 ± 0.5 |
| C.C=C/C=C(/C)F | 14.1 ± 0.5 |
| C.C=C/C=C(\C)F | 15.0 ± 0.5 |
| C.C/C=C\C=C\F | 18.9 ± 0.5 |

From C#C/C(O)=N\C.C1=CCSC=C1

| product | reaction energy (kcal/mol) |
|---|---|
| C/N=C(/O)C1=C[C@H]2C=C[C@@H]1CS2 | -50.7 ± 0.8 |